Computed activation energies (gas phase, no zero-point energy; closed-shell steps only; from a machine-learned potential, ±0.5 kcal/mol)

N#C[CH2:2]C(C[SiH3])=[O:1]>>N#C/[CH:2]=C(\C[SiH3])[OH:1]
broken C2–H3; formed O1–H3
barrier 61.2 kcal/mol

N#CCC([CH2:1][SiH3])=[O:2]>>N#CC/C(=[CH:1]/[SiH3])[OH:2]
broken C1–H3; formed O2–H3
barrier 63.1 kcal/mol

O=C(C[SiH3:1])C[C:2]#[N:3]>>O=C1C[SiH2:1][N:3]=[CH:2]C1
broken Si1–H4; formed Si1–N3, C2–H4
barrier 65.2 kcal/mol

O=[C:2]([CH2:1][SiH3])[CH2:3]C#[N:4]>>C(=[CH2:3])=[NH:4].O=[C:2]=[CH:1][SiH3]
broken C1–H5, C2–C3; formed N4–H5
barrier 68.9 kcal/mol

O=C(C[SiH3])[CH2:1]C#[N:2]>>O=C(C[SiH3])[CH:1]=C=[NH:2]
broken C1–H3; formed N2–H3
barrier 83.2 kcal/mol